Calculated relative energies of isomers, kcal/mol (electronic energies, gas phase; best shapes found; ±0.5 kcal/mol)

isomer,energy
C=C(Cl)C1=C(C)C(=O)C1,0
C=C(Cl)C(=C)C(C)=C=O,6
CC(=C=O)C1=C(Cl)CC1,9
C=C=C(Cl)COC#CC,63

---

isomer,energy
CC1=C(CO)CCC(C)O1,0
CCC/C=C(/CO)C(C)=O,6
C/C=C(\CO)CCC(C)=O,6
C=CCCC(CO)C(C)=O,7
C/C=C/C/C(CO)=C(/C)O,15
C=CCC/C(CO)=C(/C)O,19
C[C@H]1O[C@]2(C)[C@@H](CO)C[C@H]12,29
C=C=C(CO)CCC(C)O,34

---

isomer,energy
C/C=C(/C#N)C=N,0
C=CC1(C#N)CN1,21
C=C[C-](C#N)[NH+]=C,28

---

isomer,energy
CN(S)CCC(=O)Cl,0
CN1CCC(O)(Cl)S1,2
CN(CCC=O)SCl,4
CN(S)C/C=C(/O)Cl,19